Lowest calculated barriers found (gas phase, no zero-point energy; products apart; ±0.3 kcal/mol)

product, reaction energy, barrier (kcal/mol)

Start: CCC(O)(C=O)OC
CCC(=O)C=O.CO	14.2	46.2
CC.COC(=O)C=O	4.8	88.5